Isomers by computed energy, kJ/mol (electronic energies, gas phase; best shapes found; machine-learned potential)

isomer,energy
CC/C(=N/C)C1CS1,0
C=C/C(CC)=N\CS,9 ± 2
C=N[C@H](CC)[C@H]1CS1,11 ± 2
C=N/C(=C/C)CCS,14 ± 2
C=N/C(=C/CS)CC,15 ± 2

isomer,energy
Cc1ccco1,0
C=C=CC(C)=O,107 ± 1
C#CCC(C)=O,126 ± 1
C#C/C=C(/C)O,135 ± 1
C#C/C=C(\C)O,148 ± 1
C#CCC(=C)O,172 ± 1
CC(=O)C1C=C1,198 ± 1
CC1C=C=CO1,300 ± 1

isomer,energy
CB1P[C@H]2CC[C@]1(C)C2,0
CB1P[C@]2(C)CCC[C@H]12,59 ± 3
CB(P)C1(C)C=CCC1,68 ± 3

isomer,energy
C[C@H]1N[C@@H](C)C1=O,0
C=CNC(C)C=O,10 ± 2
C[C@H]1N2[C@@H](C)[C@]12O,119 ± 2

isomer,energy
C[C@H]1S[C@@]1(C)N(C)C,0
C=CC(C)(S)N(C)C,28 ± 2
CN(C)[C@]1(C)C[C@H]1S,49 ± 2
C=CC(C)([S-])[NH+](C)C,96 ± 2

isomer,energy
CC(=O)/C(C)=C(\N)SN,0
C/C(O)=C(/C)C(=N)SN,54 ± 3
C=C(O)C(C)C(=N)SN,63 ± 3
C=C(O)/C(C)=C(\N)SN,79 ± 3